Computed reactions, easiest found (gas phase, no zero-point energy; products apart, ions in contact; closed-shell steps only; from a machine-learned potential)

**CN(Cl)CSC(Cl)(Br)[SiH2]O**
1. CN(Cl)CS[C@@H](Cl)[Si@H](O)Br; reaction energy -39.6 ± 0.7 kcal/mol   Ea = 37.3 ± 0.8 kcal/mol
2. C[NH+]1CSC(Cl)(Br)[SiH]1O.[Cl-]; reaction energy -39.5 ± 0.7 kcal/mol   Ea = 37.8 ± 0.7 kcal/mol  (loss of chloride)
3. CN1CS[C@@](Cl)(Br)[Si@@H]1O.Cl; reaction energy -45.5 ± 0.7 kcal/mol   Ea = 54.2 ± 2.1 kcal/mol  (loss of hydrogen chloride)
4. C/N=C/SC(Cl)(Br)[SiH2]O.Cl; reaction energy -10.5 ± 0.7 kcal/mol   Ea = 56.2 ± 2.1 kcal/mol  (loss of hydrogen chloride)

**C=NC1CC=NO1**
1. O=NC1CC=NC1; reaction energy 8.7 ± 0.5 kcal/mol   Ea = 50.5 ± 0.5 kcal/mol  ([3,3] sigmatropic shift)
2. C=N.c1cnoc1; reaction energy 6.0 ± 0.5 kcal/mol   Ea = 54.1 ± 0.5 kcal/mol
3. C=CN1CN=CO1; reaction energy 8.2 ± 0.5 kcal/mol   Ea = 64.4 ± 0.5 kcal/mol  ([3,3] sigmatropic shift)
4. C=C=N.C=NC=O; reaction energy 5.7 ± 0.5 kcal/mol   Ea = 72.0 ± 0.6 kcal/mol
5. C=NC1C[C]NO1; reaction energy 35.1 ± 0.5 kcal/mol   Ea = 72.8 ± 0.5 kcal/mol  ([1,2] hydrogen shift)
6. C=NC1C=C[N-][OH+]1; reaction energy 56.5 ± 0.5 kcal/mol   Ea = 74.0 ± 0.5 kcal/mol  (hydrogen shift)